Isomers, calculated energies in kcal/mol (electronic energies, gas phase; best shapes found)

CCNC(C)C(C)=O < C=C(O)C(C)NCC < CCN/C(C)=C(\C)O
0.0, 10.1 ± 0.6, 12.0 ± 0.6

---

CCC#CC(=O)C(C)C < C=CCC(O)=C=CCC < CCC#C[C@@]1(O)C[C@H]1C
0.0, 16.2 ± 0.4, 21.0 ± 0.4

---

N=NC=C1CC1 < CCC#CN=N < N=N[C]C1CC1 < C=C1C/C1=N\N < NN=C=C1CC1
0.0, 2.9 ± 0.4, 5.9 ± 0.4, 7.5 ± 0.4, 9.1 ± 0.4

---

C[C@@H]1C=CO[C@@]1(N)C#N < CC(/C=C\O)C(=N)C#N < C[C@H]1C(N)=C=N[C@H]1C=O
0.0, 3.6 ± 0.6, 57.0 ± 0.6

---

CC(=O)CNC(C)C < CNC(C)(C)C(C)=O < C=C(C)C(C)(O)CN < CC1(O)CNC1(C)C
0.0, 0.8 ± 0.6, 6.4 ± 0.6, 12.8 ± 0.6

---

N=C1NCB(O)O1 < NC1=NCB(O)O1 < OB(O)NC1=NC1 < N#CNCB(O)O ≈ N=C=NCB(O)O
0.0, 0.3 ± 0.5, 9.0 ± 0.5, 12.2 ± 0.5, 12.2 ± 0.5

---

N=C=NCc1ccccc1 < N#CN1CC12C=CC=CC2 < N=C1[C@H]2C=C[C@@]3(C=C2)CN13
0.0, 39.5 ± 0.7, 71.0 ± 0.8

---

C=N/N=C(\C=O)NP < PNC1=COCN=N1 < C/N=N\C(=C=O)NP < C#[N+]N/C(=C/[O-])NP
0.0, 16.0 ± 0.6, 30.6 ± 0.6, 56.1 ± 0.6

---

CP1C/C1=C\CN < C=C=C(CN)PC < CPCC#CCN < CPC/C=C1\CN1 < CPC=C=[C-]C[NH3+]
0.0, 4.4 ± 0.5, 6.5 ± 0.5, 14.5 ± 0.5, 59.3 ± 0.5

---

C/N=c1\sscc1N(C)N=S < C/N=c1\sscc1/N=[N+](/C)[S-] < C/N=C1\SSN=[N+](C)\C1=C\[S-] < CN1C2=C3C(SS2)SN1N3C
0.0, 1.7 ± 0.8, 16.4 ± 0.8, 60.0 ± 0.8